Calculated relative energies of isomers, kJ/mol (gas phase, electronic energies; best shapes found; machine-learned potential)

| isomer | energy |
|---|---|
| N#CCC(N)OC=O | 0 |
| N#C[C@H]1OCO[C@@H]1N | 93 ± 2 |
| NC1C=C(N=O)CO1 | 299 ± 2 |
| NC1C=C=NOCO1 | 403 ± 2 |

| isomer | energy |
|---|---|
| CC1=C(S)CCO1 | 0 |
| C=C1OCCC1S | 18 ± 2 |
| C=CC(=S)CCO | 54 ± 2 |
| C=C=C(S)CCO | 123 ± 2 |
| CC1=C(CCO)S1 | 151 ± 2 |

| isomer | energy |
|---|---|
| COc1ccc(C(Cl)CCC[O-])cc1 | 0 |
| COc1ccc([C-](Cl)CCCO)cc1 | 15 ± 4 |
| COc1ccc(C(Cl)C[CH-]CO)cc1 | 104 ± 4 |

| isomer | energy |
|---|---|
| CO[C@]1(Cl)CCO[C@H]1N | 0 |
| CO[C@@H]1CO[C@@H](N)[C@@H]1Cl | 24 ± 3 |
| COC(Cl)(C=O)CCN | 38 ± 3 |
| COC(Cl)(C=N)CCO | 39 ± 3 |
| C=C[C@@](Cl)(OC)[C@H](N)O | 41 ± 3 |

| isomer | energy |
|---|---|
| CC1CCC(=O)C1(C)C | 0 |
| CC1=CCC(O)C1(C)C | 56 ± 2 |
| C[C@H]1C=C[C@H](O)C1(C)C | 73 ± 2 |
| C=CC(C)C(C)(C)C=O | 109 ± 2 |
| C/C=C/COC=C(C)C | 170 ± 2 |

| isomer | energy |
|---|---|
| C=C/C(C)=C\C(C=C)OC | 0 |
| CO[C@@]12CC[C@@H]1C(C)=C2C | 14 ± 2 |
| C#C/C(C)=C/C(CC)OC | 43 ± 2 |
| C=C=C(C)[C@H]1CC[C@@H]1OC | 52 ± 2 |
| C=C=C(C)C(C=C)COC | 60 ± 2 |